Calculated relative energies of isomers, eV (gas phase, no zero-point energy; best shapes found; ±0.016 eV)

| isomer | energy |
|---|---|
| CCC1CCC(O)=CO1 | 0.00 |
| C/C=C/CCC(O)C=O | 0.22 |
| CC/C=C/CC(O)C=O | 0.25 |
| CC/C=C\CC(O)C=O | 0.30 |
| CC/C=C/C/C(O)=C\O | 0.65 |
| CCC(CC)OC=C=O | 1.09 |

| isomer | energy |
|---|---|
| C=C=C(O)Cl | 0.00 |
| OCC#CCl | 0.32 |
| Cl/C=C1\CO1 | 0.34 |
| O/C=C\[C]Cl | 0.97 |

| isomer | energy |
|---|---|
| C=C/C(C)=C(/C)CCO | 0.00 |
| C=C/C(C)=C(\C)CCO | 0.04 |
| CC1=CCC1(C)CCO | 0.34 |
| C=C=CCC(C)CCO | 0.76 |

| isomer | energy |
|---|---|
| CB/C(C)=C/S | 0.00 |
| CBC(C)C=S | 0.30 |
| CB=C(C)CS | 1.03 |